Addition, calculated (electronic energies, gas phase; relative to separate molecules; closed-shell steps only; from a machine-learned potential)

(reaction energy; kcal/mol)
C=CN(C)C.C=[O+][O-]>>C[N+](C)=CCCO[O-]  -10.5 ± 0.6
Br.CN(C)/C=C/c1ccc(Cl)cc1>>CN(C)C(Br)Cc1ccc(Cl)cc1  -19.8 ± 0.9
C/C=C\N(C)C.O=CO>>CCC(OC=O)N(C)C  -20.4 ± 0.6
CS.O=C=CBr>>CS/C(O)=C\Br  -19.3 ± 0.4
C1=CCC=C1.CN(C)/C=C\Cl>>CN(C)C(CCl)C1C=CC=C1  -21.1 ± 0.8
Cl.N#CCC=C=O>>N=C(Cl)CC=C=O  -6.3 ± 0.5
CN.O=C=Cc1ccc(Cl)cc1>>CNC(=O)Cc1ccc(Cl)cc1  -41.4 ± 0.8
O.O=C=CC1CO1>>O=C(O)CC1CO1  -37.3 ± 0.3
CC(=O)C/C=C/N(C)C.P>>CC(=O)CCC(P)N(C)C  -17.5 ± 0.7
C=C1PC=C1Br.CNC(O)[SiH3]>>C=C1PC[C@@]1(Br)N(C)[C@@H](O)[SiH3]  -23.0 ± 0.8
C=CC=C=O.CS>>C=CC(C=O)CS  -19.1 ± 0.5
O=C=Cc1ccc(F)cc1.c1ccoc1>>O=C=CC1=CCC(F)=CC1c1ccco1  5.0 ± 1.1
CN(C)/C=C\Cl.Oc1ccccc1>>CN(C)/C=C(\Cl)C1C=CCC=C1O  8.2 ± 0.9
CN(C)/C=C\C1CO1.O>>CN(C)C[C@@H](O)[C@@H]1CO1  -14.4 ± 0.6
COC(=O)C=C=O.P>>COC(C=C=O)OP  6.9 ± 0.6